Computed reactant, transition state and product (gas phase, no zero-point energy; from a machine-learned potential, ±0.5 kcal/mol)

C/N=C1\CO[C@H](C)S[C@@H]1SC → CN/C(=C/SC)COC(C)=S

Start (Å)
C -1.2 2.5 -0.5
N -0.1 1.7 -0.1
C -0.1 0.5 0.2
C -1.3 -0.4 0.2
O -1.3 -1.3 -0.9
C 0.0 -1.6 -1.4
C -0.1 -2.8 -2.3
S 1.2 -1.9 -0.0
C 1.1 -0.2 0.6
S 1.2 -0.4 2.4
C 1.6 1.3 2.9
H -2.1 1.9 -0.6
H -1.0 3.0 -1.4
H -1.4 3.2 0.3
H -2.3 0.1 0.1
H -1.3 -1.1 1.1
H 0.4 -0.7 -2.0
H 0.9 -3.0 -2.8
H -0.8 -2.6 -3.1
H -0.4 -3.7 -1.7
H 2.0 0.4 0.3
H 0.8 2.0 2.5
H 2.5 1.6 2.5
H 1.6 1.4 3.9

Saddle point (Å), 50.0 kcal/mol above the start
C -1.0 1.6 -1.6
N 0.1 1.0 -0.8
C -0.1 0.6 0.4
C -1.3 -0.2 0.6
O -1.3 -1.2 -0.5
C -0.1 -1.4 -1.1
C -0.2 -2.1 -2.4
S 1.2 -1.7 -0.0
C 1.1 -0.0 1.0
S 1.1 -0.5 2.7
C 1.4 1.1 3.4
H -1.8 0.9 -1.7
H -0.7 1.9 -2.5
H -1.4 2.4 -1.0
H -2.3 0.3 0.5
H -1.3 -0.8 1.6
H 0.4 0.0 -1.4
H 0.8 -2.1 -2.9
H -0.9 -1.6 -3.0
H -0.5 -3.2 -2.2
H 2.0 0.5 0.7
H 0.6 1.8 3.2
H 2.3 1.6 3.0
H 1.5 1.0 4.5

Product (Å), 5.5 kcal/mol from the start
C -1.3 1.8 -1.6
N 0.0 1.5 -1.0
C 0.0 0.7 0.2
C -1.1 -0.4 0.3
O -1.1 -1.2 -0.8
C -0.2 -2.2 -1.0
C -0.5 -2.9 -2.3
S 0.9 -2.6 0.1
C 0.9 0.9 1.1
S 1.3 -0.1 2.5
C 1.8 1.2 3.6
H -1.8 0.9 -1.9
H -1.1 2.5 -2.5
H -1.9 2.4 -0.9
H -2.0 0.1 0.3
H -0.9 -1.0 1.2
H 0.7 1.1 -1.7
H 0.3 -3.7 -2.4
H -0.5 -2.2 -3.1
H -1.4 -3.4 -2.2
H 1.6 1.8 0.9
H 1.0 1.9 3.9
H 2.6 1.8 3.2
H 2.2 0.8 4.5

Bond lengths, start to saddle to product (Å; atoms in order): C6–H17 1.09, 1.52, 3.50; S8–C9 1.82, 1.97, 3.66; N2–H17 3.14, 1.18, 1.01


C=C=C1CCN1F → C=C(F)C1=NCC1 ([1,3] shift of a group)

Start (Å)
C -1.8 0.4 -2.1
C -0.9 0.3 -1.2
C -0.0 0.2 -0.2
C 0.2 0.6 1.2
C 1.2 -0.6 1.3
N 1.2 -0.6 -0.2
F 1.1 -1.8 -0.8
H -1.8 1.2 -2.8
H -2.7 -0.3 -2.1
H 0.7 1.6 1.3
H -0.7 0.5 1.9
H 2.1 -0.5 1.8
H 0.6 -1.5 1.6

Saddle point (Å), 38.6 kcal/mol above the start
C -1.6 0.4 -2.2
C -0.8 0.2 -1.2
C 0.2 0.3 -0.2
C 0.2 0.5 1.3
C 1.3 -0.5 1.3
N 1.2 -0.6 -0.2
F -0.4 -1.9 -0.5
H -1.6 1.2 -2.8
H -2.4 -0.4 -2.3
H 0.5 1.6 1.6
H -0.8 0.3 1.8
H 2.3 -0.2 1.6
H 1.0 -1.5 1.7

Product (Å), -61.1 kcal/mol from the start
C -0.9 -0.3 -2.4
C -1.1 -0.1 -1.1
C -0.1 -0.1 -0.0
C -0.1 0.2 1.4
C 1.4 -0.0 1.3
N 1.2 -0.3 -0.2
F -2.3 0.0 -0.6
H 0.1 -0.4 -2.7
H -1.7 -0.3 -3.1
H -0.4 1.2 1.7
H -0.7 -0.6 2.0
H 2.0 0.8 1.5
H 1.8 -0.9 1.8

Bond lengths, start to saddle to product (Å; atoms in order): N6–F7 1.42, 2.07, 3.57; C2–F7 2.96, 2.28, 1.35


C=C=C(OC)OC → C=O.CC#COC (loss of formaldehyde)

Start (Å)
C -1.7 -1.1 -1.6
C -1.0 -0.4 -0.8
C -0.2 0.5 -0.0
O -0.8 1.3 0.9
C -0.3 1.1 2.2
O 1.1 0.6 -0.1
C 1.8 -0.3 -1.0
H -2.1 -0.7 -2.5
H -2.0 -2.1 -1.3
H -0.9 1.8 2.8
H -0.5 0.1 2.5
H 0.7 1.4 2.3
H 1.5 -1.3 -0.7
H 2.8 -0.1 -0.9
H 1.4 -0.1 -2.0

Saddle point (Å), 52.8 kcal/mol above the start
C -0.8 -0.9 -1.8
C -1.3 -0.1 -0.7
C -0.7 0.6 0.1
O -0.8 1.5 1.1
C -0.5 1.0 2.4
O 1.1 0.5 -0.0
C 1.6 -0.3 -0.9
H -0.9 -0.5 -2.8
H -1.0 -2.0 -1.7
H -0.7 1.8 3.1
H -1.1 0.1 2.6
H 0.6 0.7 2.4
H 2.0 -1.2 -0.6
H 2.0 0.2 -1.8
H 0.5 -0.8 -1.6

Product (Å), 14.0 kcal/mol from the start
C -0.8 -1.5 -1.9
C -0.8 -0.4 -0.9
C -0.9 0.4 -0.1
O -0.9 1.4 0.8
C -0.7 1.0 2.1
O 2.4 0.7 0.9
C 2.2 0.6 -0.3
H -1.4 -1.2 -2.8
H -1.3 -2.4 -1.5
H -0.8 1.9 2.7
H -1.5 0.3 2.4
H 0.3 0.6 2.2
H 2.2 -0.4 -0.7
H 1.9 1.4 -0.9
H 0.2 -1.7 -2.2

Changing bonds at start, saddle and product (Å; atoms numbered as listed): C3–O6 1.36, 1.77, 3.44; C7–H15 1.09, 1.40, 3.62; C1–H15 3.31, 1.29, 1.09